Isomers, calculated energies in kcal/mol (gas phase, no zero-point energy; best shapes found)

CCC1=CCC(O)C1  0
CC/C(C)=C/CC=O  8 ± 1
CC/C(C)=C/C=C/O  12 ± 1
C/C=C(/C)[C@@H]1C[C@@H]1O  26 ± 1
C=C(CC)[C@@H]1C[C@@H]1O  26 ± 1
CC[C@@]1(C)O[C@@H]2C[C@@H]21  36 ± 1

CN/C=C1\N=C(C=O)CO1  0
CNC=C=N/C(C=O)=C/O  21 ± 1
CNC=C=N/C(C=O)=C\O  23 ± 1
C=C(C=O)N=C=C(O)NC  30 ± 1
CN[C]/C=N/C(C=O)=C/O  34 ± 1
CNC#C/N=C(/C=O)CO  35 ± 1
C/N=C\C#[N+]/C(=C/[O-])CO  37 ± 1
CNC=C=NC1(C=O)CO1  46 ± 1
CNC1C#[N+]/C(=C/[O-])CO1  54 ± 1

C/N=C1C(N)=CC/1=N/O  0
CN=C=C(/C=C/N)N=O  17 ± 1
C=C(N=O)/C(C=N)=N\C  18 ± 2
C/N=C1\C(N=O)=CC1N  27 ± 1
CNC1=C(N)C=C1N=O  37 ± 1

C1NCC2SSN=C12  0
C1=C2NSSC2CN1  9 ± 2
S/N=C1/C=NCC1S  9 ± 2
S=NC1=CNCC1S  21 ± 2
S/N=C1/[C@@H]2CN[C@H]1S2  29 ± 2
C1=C2[N-][SH+]SC2CN1  39 ± 2
SN1SC2CNC=C21  53 ± 2

C=C(C)C(CO)C(=O)S  0
C=C(C)C(CO)C(O)=S  4 ± 1
C=C(C)/C(CO)=C(/O)S  14 ± 1
C=C(C)[C@@H]1CO[C@@]1(O)S  19 ± 1

C=NC(C)O/C(C)=N/C  0
C=NC(C)O/C(C)=N\C  2 ± 1
C=CN(C)N(C)C(C)=O  7 ± 1
C=NC(=C)OC(C)NC  11 ± 1
C=C1OC(C)N(C)N1C  18 ± 1
C=COC(=C)N(C)NC  41 ± 1